Computed reactions and their energies (gas phase, no zero-point energy; ±0.4 kcal/mol)

CC#C[CH:2]1C=CC=[CH:1]C1=O>>CC#C[C:2]1=CC=C[CH2:1]C1=O
broken C2-H3; formed C1-H3
ΔE = -6.4 kcal/mol

C[C:4]#[C:3][CH:2]1C=CC=CC1=[O:1]>>C[c:4]1[o:1]c2cccc[c:2]2[cH:3]1
broken C2-H5; formed O1-C4, C3-H5
ΔE = -58.7 kcal/mol

C[C:4]#C[CH:3]1C=CC=C[C:2]1=[O:1]>>C[C:4]1=C=[C:3]2C=CC=C[CH:2]2[O:1]1
broken C3-H5; formed O1-C4, C2-H5
ΔE = +32.0 kcal/mol

CC#C[CH:2]1C=CC=CC1=[O:1]>>CC#C[c:2]1ccccc1[OH:1]
broken C2-H3; formed O1-H3
ΔE = -28.7 kcal/mol

O=C1C=C[CH:1]=[CH:2]C1[C:3]#C[CH3:4]>>O=C1C=C[CH2:1][C@H:2]2[C@@H]1[C:3]2=C=[CH2:4]
broken C4-H5; formed C1-H5, C2-C3
ΔE = +16.5 kcal/mol

CC#C[CH:4]1C=[CH:3][CH:2]=[CH:1]C1=O>>CC#C[C:4]1=C[C@H:3]2[C@@H:1](C1=O)[CH2:2]2
broken C4-H5; formed C1-C3, C2-H5
ΔE = +5.3 kcal/mol